Partners for C=C/C=C/F: lowest calculated barriers found (gas phase, electronic energies; relative to separate molecules; ±0.5 kcal/mol)

barrier and reaction energy in kcal/mol
methylenetrimethylphosphorane → C=CC1C(F)CP1(C)(C)C   16.1   -12.8
vinyl alcohol → O[C@H]1CCC=C[C@@H]1F   24.9   -44.6
hydroxylamine → CC(/C=C/F)[NH2+][O-]   27.0   0.6
acetic acid → C=CCC(F)OC(C)=O   35.3   -17.1
hydrazine → NNC/C=C\CF   38.1   -14.7
hydrogen fluoride → CC(F)/C=C/F   46.5   -12.1